Calculated reactions (gas phase, no zero-point energy; relative to separate molecules; closed-shell steps only; ±3 kJ/mol)

reactant: C[C:1]1(C#N)C=N[C:2]1=S
product: C/[C:1](C#N)=C\N=[C:2]=S
bonds: broken C1–C2
barrier: 96 kJ/mol

reactant: C[C:1]1(C#N)C=N[C:2]1=S
product: C/[C:1](C#N)=C/N=[C:2]=S
bonds: broken C1–C2
barrier: 99 kJ/mol

reactant: C[C:1]1(C#N)[CH:2]=[N:3][C:4]1=S
product: C[C:1](C#N)=[C:4]=S.[CH:2]#[N:3]
bonds: broken C1–C2, N3–C4
barrier: 197 kJ/mol

reactant: CC[C:1]#[C:2]N.CS/C([SH:3])=[CH:4]\Cl
product: CC/[C:1](=[CH:2]\N)[CH:4](Cl)C(SC)=[S:3]
bonds: broken S3–H5; formed C1–C4, C2–H5
barrier: 82 kJ/mol

reactant: CC[C:1]#C[NH2:2].CS/[C:3](S)=[CH:4]\Cl
product: CC[C:1](=C=[NH:2])[C:3](S)(SC)[CH2:4]Cl
bonds: broken N2–H5; formed C1–C3, H5–C4
barrier: 139 kJ/mol

reactant: C(=C[CH:2]1SNO[SiH2][NH:3]1)=[NH:1]
product: C(/C=[CH:2]/SNO[SiH2][NH2:3])#[N:1]
bonds: broken N1–H4, C2–N3; formed N3–H4
barrier: 178 kJ/mol

reactant: C(=[NH:1])=[CH:2][CH:3]1SNO[SiH2][NH:4]1
product: C([NH2:1])#[CH:2].N1O[SiH2][N:4]=[CH:3]S1
bonds: broken C2–C3, N4–H5; formed N1–H5
barrier: 237 kJ/mol

reactant: N=[C:1]=[CH:2]C1N[SiH2]O[NH:3]S1
product: N=[C:1]1[CH2:2]C2N[SiH2]O[N:3]1S2
bonds: broken N3–H4; formed C1–N3, C2–H4
barrier: 249 kJ/mol

reactant: N=C=[CH:1]C1SNO[SiH2][NH:2]1
product: N=C=[C-:1]C1SNO[SiH2][NH2+:2]1
bonds: broken C1–H3; formed N2–H3
barrier: 284 kJ/mol

reactant: C(=[NH:1])=[CH:2]C1N[SiH2]ONS1
product: C(#[N:1])[CH2:2]C1N[SiH2]ONS1
bonds: broken N1–H3; formed C2–H3
barrier: 291 kJ/mol

reactant: COC[NH:3]OC.F/C=C\C[CH:2]=[CH2:1]
product: COC[N:3](OC)[CH2:1][CH2:2]C/C=C\F
bonds: broken N3–H4; formed C1–N3, C2–H4
barrier: 271 kJ/mol